[3,3] sigmatropic shift, calculated barrier and reaction energy (gas phase, no zero-point energy; closed-shell steps only)

barrier, reaction energy in eV
CSC1(C=O)N=C=CCN1 → CSC1=COC(C#N)CN1: 0.27 ± 0.03, -1.72 ± 0.03
C=C1CC1(Br)C(=S)C#N → C=C1CSC(C#N)=C1Br: 1.33 ± 0.09, -1.85 ± 0.03
O=CC=C=COc1ccccc1 → C#C[C@H](C=O)[C@H]1C=CC=CC1=O: 1.83 ± 0.02, +0.44 ± 0.02
CS(=O)C=C=COc1ccccc1 → C#CC(C1C=CC=CC1=O)S(C)=O: 1.97 ± 0.04, +0.22 ± 0.04
CC(=O)OC=C=C[Si](C)(C)C → C#CC(OC(C)=O)[Si](C)(C)C: 2.04 ± 0.04, +0.18 ± 0.03
N#CCC=C=CC(F)F → C#CC(N=C=C)C(F)F: 2.34 ± 0.03, +1.46 ± 0.03
C/C=C1\C=CSS1 → C[C@H]1C(=S)[C@@H]1C=S: 2.67 ± 0.09, +1.63 ± 0.02
C=C(F)C1CC=NC1 → C=CN1CC=C(F)C1: 3.13 ± 0.02, +0.56 ± 0.02